Calculated reaction path (electronic energies, gas phase; ±1.3 kcal/mol)

CC(C)=C1CC1N → C=C1C(N)C1(C)C ([1,3] shift of a group)

18
reactant, positions in Å
C -0.7 -1.6 1.0
C -0.0 -0.3 0.9
C 0.2 0.5 2.2
C 0.4 0.2 -0.2
C 1.0 1.3 -1.0
C 0.4 0.0 -1.7
N -0.8 0.0 -2.5
H -0.9 -2.1 0.0
H -1.7 -1.5 1.5
H -0.1 -2.3 1.6
H 0.8 -0.1 2.9
H 0.6 1.4 2.0
H -0.8 0.6 2.7
H 2.0 1.4 -1.0
H 0.4 2.2 -1.1
H 1.2 -0.6 -2.1
H -1.5 0.5 -1.9
H -0.7 0.5 -3.3

18
transition state, 37.9 kcal/mol above the reactant
C -0.3 -1.8 0.9
C 0.1 -0.3 0.8
C 0.6 0.3 2.1
C 0.1 0.4 -0.3
C 0.3 1.8 -0.5
C -0.1 -0.2 -1.6
N -0.9 0.4 -2.5
H -0.8 -2.1 -0.0
H -1.1 -1.9 1.7
H 0.5 -2.4 1.1
H 1.3 -0.4 2.6
H 1.0 1.2 2.0
H -0.3 0.4 2.8
H 0.8 2.4 0.2
H 0.6 2.1 -1.5
H 0.3 -1.2 -1.9
H -1.3 1.3 -2.3
H -0.9 0.1 -3.5

18
product, +2.2 kcal/mol relative to the reactant
C -0.6 -1.6 1.0
C 0.0 -0.4 0.4
C 1.3 0.1 1.0
C -0.9 0.7 -0.2
C -1.6 1.7 -0.1
C -0.1 -0.2 -1.2
N 0.9 0.4 -2.1
H -1.5 -1.9 0.4
H -0.9 -1.4 2.0
H 0.1 -2.4 0.9
H 2.1 -0.7 1.0
H 1.7 1.0 0.5
H 1.1 0.4 2.1
H -1.9 2.1 0.9
H -2.1 2.2 -0.9
H -0.7 -1.0 -1.6
H 1.2 1.3 -1.7
H 1.7 -0.2 -2.1

Bond lengths, start to saddle to product (Å; atoms in order): C5–C6 1.55, 2.33, 2.67; C2–C6 2.67, 2.44, 1.55